Calculated reaction energies (gas phase, no zero-point energy; products apart; closed-shell steps only; ±2 kJ/mol)

# CNP(C)CSC

| product | reaction energy (kJ/mol) |
|---|---|
| C[NH+]=P(C)(C)C[S-] | 14 |
| CNCP(C)SC | 3 |
| C.C/N=P/CSC | 100 |
| C/N=P\C.CSC | 126 |
| C=PNC.CSC | 103 |